Easiest computed reactions found for CN(C)/C=C/P(C)C, by partner (gas phase, no zero-point energy; relative to separate molecules; closed-shell steps only; ±0.7 kcal/mol)

hydrogen chloride: CN(C)C(Cl)CP(C)C, barrier 4 kcal/mol, ΔE -17 kcal/mol
hydrogen fluoride: CN(C)C(F)CP(C)C, barrier 23 kcal/mol, ΔE -13 kcal/mol
1,3-butadiene: CN(C)[C@H]1CC=CC[C@@H]1P(C)C, barrier 27 kcal/mol, ΔE -34 kcal/mol
phosphine: CN(C)CC(P)P(C)C, barrier 53 kcal/mol, ΔE -16 kcal/mol
dimethylamine: CN(C)C(CP(C)C)N(C)C, barrier 54 kcal/mol, ΔE -12 kcal/mol
ethanol: CCOC(CN(C)C)P(C)C, barrier 64 kcal/mol, ΔE -5 kcal/mol